Isomers by computed energy, kcal/mol (gas phase, no zero-point energy; best shapes found; ±0.6 kcal/mol)

isomer,energy
O=C1CCC=NC1COCS,0
O=C1CC/C=N\CCOCS1,3
OC1=C(COCS)N=CCC1,4
N=CCCC(=O)/C=C/OCS,12
CC/C=N\C(=C=O)COCS,27

isomer,energy
C=C(C)O/C(C)=C(/C)C=O,0
C=C1O[C@@]2(C)COC[C@@]12C,2
C=C1O[C@@]2(C)[C@@H](C)CO[C@@H]12,3
C=C(C=O)OC(C)C(=C)C,8
C=C1COCC(C)=C(C)O1,10
C=C=C(C)COCC(=C)O,31
C=C=COC/C(C)=C(/C)O,32
C[C@@]12COC[C@@]3(C1)O[C@@]23C,52

isomer,energy
CCC(NSS)(OC)PC=O,0
CCC(NSS)(OC)/P=C/O,4
CCC([NH2+]S[S-])(OC)PC=O,19

isomer,energy
CC[C@@H]1O[C@H](C)N[C@@]1(C)N,0
CCCOC(C)NC(C)=N,5
C/C=N/[C@@](C)(N)[C@@H](O)CC,6
CC[C@H](O[C@H](C)N)C(C)=N,11
C/C=C/[C@](C)(N)N[C@@H](C)O,13
C=C(N)[C@H](CC)O[C@H](C)N,14
C=COC(CC)C(C)(N)N,17

isomer,energy
CC(=O)/C(C)=C\CO,0
CO/C=C(\C)C(C)=O,4
C/C(O)=C(\C)C1CO1,19

isomer,energy
NC[C@@H]1CC(=O)O[C@H]1O,0
NCC(C=O)CC(=O)O,5
NC/C(=C\O)CC(=O)O,8
N=CC(CO)CC(=O)O,8
O=CC1CNC(O)(O)C1,13
NCC1=COC(O)(O)C1,20
NC[C@@H]1C=C(O)O[C@@H]1O,21

isomer,energy
CC(=N)SCC(=O)CN,0
CC1(N)O/C(=C/N)CS1,3
C=C(N)SCC(=O)CN,8
CC(=N)O/C(=C/N)CS,8
CC(=N)SC/C(O)=C\N,8
C=C(C=N)OC(C)(N)S,19
C=C(N)O/C(=C/N)CS,23
C=C1O[C@@](C)([S-])[NH2+][C@H]1N,25

isomer,energy
CC1=COCC(C)C1,0
C=C(C)CC(C)C=O,6
C=C(C)C/C(C)=C\O,11

isomer,energy
C[C@](O)(CN)C[C@@H]([SiH3])P,0
CC[C@@](C)(OP)[C@H](N)[SiH3],3
C[C@@](O)(CCP)[C@H](N)[SiH3],4

isomer,energy
CCCC(=O)SC,0
CCC(=O)CSC,8
CCC(C=O)SC,13
C/C=C/C(O)SC,22
C/C=C\C(O)SC,24
CSC(O)C1CC1,30
CCC(C=S)OC,33
CC[C@@H]1O[C@@H]1SC,34